Addition: 25 computed examples (electronic energies, gas phase; relative to separate molecules; closed-shell steps only; from a machine-learned potential)

barrier, reaction energy in kJ/mol
O=C=CCCO.O=CO | O=CO/C(O)=C/CCO | 53 ± 2 | -32 ± 2
Br.C=C=O | CC(=O)Br | 58 ± 1 | -123 ± 2
O=C=CCC(=O)O.O=CO | O=C=CCC(O)(O)OC=O | 58 ± 2 | 8 ± 2
C=P.CN(C)/C=C/N | CPC(C=N)N(C)C | 59 ± 2 | -124 ± 2
C#CC=C=O.O=CO | C#CCC(=O)OC=O | 61 ± 1 | -88 ± 1
CN(C)/C=C\[N+](=O)[O-].CS | CSC(/C=[N+](/[O-])O)N(C)C | 65 ± 3 | -25 ± 3
Br.N#CCC=C=O | N#CCCC(=O)Br | 66 ± 2 | -132 ± 2
NO.O=C=Cc1ccc(F)cc1 | ON/C(O)=C\c1ccc(F)cc1 | 102 ± 4 | -63 ± 4
C=CO.O=C=CC=O | CC(O)C(=O)C=C=O | 138 ± 2 | -126 ± 1
CN(C)/C=C/N.S | CN(C)CC(N)S | 142 ± 2 | -79 ± 2
CCO.NCC=C=O | CCOC(=O)CCN | 145 ± 2 | -181 ± 2
C=C=O.NN | CC(=O)NN | 148 ± 2 | -183 ± 1
C=C=O.Oc1ccccc1 | CC(=O)Oc1ccccc1 | 150 ± 2 | -143 ± 2
CN(C)/C=C/C(F)F.CO | COC(CC(F)F)N(C)C | 160 ± 3 | -65 ± 3
C=C1CN=C1N.O=NC(=O)Cl | NC1=NC=C1CC(O)(Cl)N=O | 174 ± 3 | 24 ± 3
O=C=CC(F)F.c1cc[nH]c1 | O=C(CC(F)F)c1ccc[nH]1 | 175 ± 3 | -162 ± 3
C=CN(C)C.P | C[NH+](C)[CH-]CP | 203 ± 2 | 150 ± 2
O=C=CC(F)(F)F.c1ccoc1 | O=C(CC(F)(F)F)c1ccco1 | 210 ± 4 | -138 ± 4
COc1ccc(/C=C/N(C)C)cc1.S | COc1ccc(C(S)CN(C)C)cc1 | 217 ± 9 | -54 ± 4
CN(C)/C=C/CF.P | CN(C)CC(P)CF | 228 ± 2 | -77 ± 2
O=C=Cc1ccccc1.S | O=C=C[C@H]1C=C[C@H](S)C=C1 | 236 ± 3 | 82 ± 3
Cc1ccc(C=C=O)cc1.F | CC1(F)C=CC(C=C=O)=CC1 | 253 ± 3 | 74 ± 3
CN(C)/C=C/c1ccc(Cl)cc1.S | CN(C)/C=C/[C@@H]1C=CC(Cl)=C[C@H]1S | 265 ± 4 | 69 ± 4
CN(C)/C=C\F.Nc1ccccc1 | CN(C)/C(=C\F)[C@H]1C=C[C@H](N)C=C1 | 281 ± 4 | 74 ± 4
Br.CN(C)/C=C/CC#N | CN(C)/C=C/C/C=N\Br | 308 ± 3 | 74 ± 3